Computed reactions and their energies (gas phase, electronic energies; products apart; closed-shell steps only)

reactant: CC#C[C@]12CNC[C@@]1(C)C2
product: C=C1CNCC(=C=CC)C1
reaction energy: -3.1 ± 0.7 kcal/mol

reactant: CC#C[C@]12CNC[C@@]1(C)C2
product: CC=C=C1CNC=C(C)C1
reaction energy: -8.5 ± 0.7 kcal/mol

reactant: CC#C[C@]12CNC[C@@]1(C)C2
product: C=C=C=C1CNCC1(C)C
reaction energy: 5.8 ± 0.7 kcal/mol

reactant: CC#C[C@]12CNC[C@@]1(C)C2
product: CC1=C=C2CNCC1(C)C2
reaction energy: 40.9 ± 0.7 kcal/mol

reactant: CC#C[C@]12CNC[C@@]1(C)C2
product: C=NC[C@@]1(C)C[C@@H]1C#CC
reaction energy: 16.3 ± 0.7 kcal/mol

reactant: CO/C(N)=C\Br
product: COC(=N)CBr
reaction energy: -16.0 ± 0.4 kcal/mol

reactant: CO/C(N)=C\Br
product: CO.N=C=CBr
reaction energy: 27.2 ± 0.4 kcal/mol

reactant: CN[SiH](C#N)OC(C)=N
product: CN[Si](=C=[N-])OC(C)=[NH2+]
reaction energy: 31.0 ± 0.6 kcal/mol

reactant: CN[SiH](C#N)OC(C)=N
product: CC#N.CN[SiH](O)C#N
reaction energy: 8.6 ± 0.6 kcal/mol

reactant: CN[SiH](C#N)OC(C)=N
product: C=C=N.CN[SiH](O)C#N
reaction energy: 36.5 ± 0.6 kcal/mol

reactant: CN[SiH](C#N)OC(C)=N
product: CC=N.CN[Si](=O)C#N
reaction energy: 39.0 ± 0.6 kcal/mol

reactant: CN[SiH](C#N)OC(C)=N
product: C.CN[SiH](C#N)OC#N
reaction energy: 28.1 ± 0.6 kcal/mol

reactant: C=CC(/[S+]=C/C=[N+]([O-])[O-])C(C)(C)C
product: C=CC(S/C=C\ON=O)C(C)(C)C
reaction energy: 2.4 ± 0.9 kcal/mol